Computed reactions, easiest found (electronic energies, gas phase; relative to separate molecules; products apart, ions in contact; closed-shell steps only; from a machine-learned potential)

# C1CC2C[NH2+][BH-]12.C=NC/C=C/C

| product | barrier (kcal/mol) | reaction energy (kcal/mol) |
|---|---|---|
| C=NCC(CC)[NH+]1CC2CC[BH-]21 | 71.6 ± 0.8 | -24.2 ± 0.8 |


# O=C(CCl)O[O-]

| product | barrier (kcal/mol) | reaction energy (kcal/mol) |
|---|---|---|
| O=C1COO1.[Cl-] | 10.6 ± 0.4 | -10.3 ± 0.4 |
| [O-]/C(=C\Cl)OO | 18.3 ± 0.4 | +5.7 ± 0.4 |
| [O-]C1(CCl)OO1 | 20.7 ± 0.4 | +8.1 ± 0.4 |
| [O-]O/C(O)=C\Cl | 64.8 ± 0.4 | +37.7 ± 0.4 |
| O=C([O-])OCCl | 70.1 ± 2.0 | -79.7 ± 0.5 |


# CCC#N.O=[O+][O-]

| product | barrier (kcal/mol) | reaction energy (kcal/mol) |
|---|---|---|
| CCC1=NOOO1 | 18.7 ± 0.5 | -18.9 ± 0.5 |
| CC(C#N)OOO | 26.4 ± 2.1 | -41.1 ± 0.5 |


# CS(=O)CC#N

| product | barrier (kcal/mol) | reaction energy (kcal/mol) |
|---|---|---|
| C[S+](O)[CH-]C#N | 42.6 ± 0.4 | +18.9 ± 0.4 |
| C=C=N.C=S=O | 50.7 ± 0.4 | +38.8 ± 0.4 |
| [CH2-][S+](O)CC#N | 52.2 ± 0.4 | +29.5 ± 0.4 |
| CS(=O)C=C=N | 91.5 ± 0.4 | +24.0 ± 0.4 |


# C=CC/N=C(/Cl)C(O)C=C

| product | barrier (kcal/mol) | reaction energy (kcal/mol) |
|---|---|---|
| C[C@@H]1CC=CN=C(Cl)[C@@H]1O | 47.0 ± 0.7 | -24.7 ± 0.7 |


# CC(C)CC#N.Oc1ccccc1

| product | barrier (kcal/mol) | reaction energy (kcal/mol) |
|---|---|---|
| CC(C)CC(=N)C1C=CC=CC1=O | 33.0 ± 0.9 | +15.5 ± 0.9 |
| CC(C)CC1=N[C@@H]2C=C[C@H]1C(O)=C2 | 48.9 ± 0.9 | +27.6 ± 0.9 |
| CC(C)C=C=NC1C=CC=C(O)C1 | 63.3 ± 0.9 | +40.8 ± 0.9 |
| CC(C)C(C#N)C1(O)C=CCC=C1 | 69.4 ± 0.9 | +15.2 ± 0.9 |
| CC(C)C=C=N[C@@H]1C=CC=C[C@H]1O | 72.5 ± 0.9 | +46.1 ± 0.9 |


# C=C([C@@H]1CO1)[C@H]1CO1

| product | barrier (kcal/mol) | reaction energy (kcal/mol) |
|---|---|---|
| C=C(C(C)=O)C1CO1 | 61.6 ± 2.1 | -30.5 ± 0.3 |
| C/C(=C\C=O)C1CO1 | 64.7 ± 2.0 | -25.8 ± 0.3 |


# CO.COCC#N

| product | barrier (kcal/mol) | reaction energy (kcal/mol) |
|---|---|---|
| COCC(=N)OC | 51.0 ± 0.5 | -16.3 ± 0.5 |
| C/N=C(\O)COC | 79.4 ± 0.5 | -18.7 ± 0.5 |
| COC/C=N/OC | 84.5 ± 0.5 | +25.0 ± 0.5 |